Easiest reactions found, calculated (gas phase, electronic energies; reactants and products apart; closed-shell steps only)

reaction, barrier, reaction energy (kcal/mol)
ClC1=CCS[C]1.NC/C(N)=C\O >> NC[C@@]1(N)[C@@H](O)[C@@]12SCC=C2Cl  0 ± 1  -47 ± 1
COB(CN)CC(P)C=O >> COB1C[C@@H](P)[C@@H](CN)O1  53 ± 1  -37 ± 1
COB(CN)CC(P)C=O >> COB(CN)C[C@@H]1P[C@@H]1O  57 ± 1  14 ± 1
COB(CN)CC(P)C=O >> C=O.COB(CN)CC=P  68 ± 1  34 ± 1
COB(CN)CC(P)C=O >> COB(CCP)CNC=O  75 ± 1  -13 ± 1
COB(CN)CC(P)C=O >> COB(CN)CC1COP1  82 ± 1  3 ± 1
C=C(C)N(C)C(=O)C(=O)Cl >> C=C1CC(O)(Cl)C(=O)N1C  40 ± 1  -17 ± 1
C=C(C)N(C)C(=O)C(=O)Cl >> C=C(C)N(C)C(=O)Cl.[C-]#[O+]  63 ± 1  2 ± 1
C=C(C)N(C)C(=O)C(=O)Cl >> C=C(C)[N+](=C)/C([O-])=C(\O)Cl  65 ± 2  55 ± 2
C=C(C)N(C)C(=O)C(=O)Cl >> C/N=C(\C)COC(Cl)=C=O  69 ± 1  49 ± 1
C=C(C)N(C)C(=O)C(=O)Cl >> C/N=C(/O)C(=O)Cl.C=C=C  73 ± 1  48 ± 1
C=C(C)N(C)C(=O)C(=O)Cl >> C=C1COC(Cl)C(=O)N1C  76 ± 1  -1 ± 1
C=C(C)N(C)C(=O)C(=O)Cl >> C=C=C.CNC(=O)C(=O)Cl  91 ± 1  30 ± 1
C=C(C)N(C)C(=O)C(=O)Cl >> C=C(C)/N=C1/OC1(Cl)OC  98 ± 1  52 ± 1
CC(=O)C1=C(O)[C@@]2(Cl)C[C@H]2S1 >> C/C([O-])=C1/[S+]=CCC(Cl)=C1O  24 ± 1  20 ± 1
CC(=O)C1=C(O)[C@@]2(Cl)C[C@H]2S1 >> C.O=C=C1S[C@@H]2C[C@]2(Cl)C1=O  65 ± 1  27 ± 1
CC(=O)C1=C(O)[C@@]2(Cl)C[C@H]2S1 >> C=C(O)C1=C(O)[C@@]2(Cl)C[C@H]2S1  75 ± 1  17 ± 1
C=CC#CC(=C)C(=C)C >> C=C=C=C=C(C)C(=C)C  73 ± 1  15 ± 1
C=C(NSCO)N(C)C >> C=O.CC(N[S-])=[N+](C)C  26 ± 1  16 ± 1
C=C(NSCO)N(C)C >> CC(=N)N(C)C.OC=S  40 ± 1  -11 ± 1
C=C(NSCO)N(C)C >> C=C([N-]SCO)[NH+](C)C  42 ± 1  29 ± 1
C=C(NSCO)N(C)C >> C/C(=N/SCO)N(C)C  51 ± 1  -8 ± 1
C=C(NSCO)N(C)C >> C=C(NS)N(C)C.C=O  57 ± 1  22 ± 1
CCPSCC.O=C=C(F)F >> CCSP(CC)C(F)(F)C=O  12 ± 1  -52 ± 1
CCPSCC.O=C=C(F)F >> CCSPC(C)C(F)(F)C=O  35 ± 2  -55 ± 1
CCPSCC.O=C=C(F)F >> CCSPCCC(F)(F)C=O  35 ± 1  -55 ± 1
CCPSCC.O=C=C(F)F >> CCPSC(=O)C(F)(F)CC  44 ± 2  -67 ± 1
CCC(C)C(C)=C=C=S >> C/C=C(/C)C=C=S.C=C  55 ± 1  17 ± 1
CCC(C)C(C)=C=C=S >> CC/C(C)=C(/C)C#CS  57 ± 1  3 ± 1
CCC(C)C(C)=C=C=S >> C=C(C#CS)C(C)CC  57 ± 1  7 ± 1
CCC(C)C(C)=C=C=S >> C=CCC.CC#CC=S  62 ± 1  30 ± 1
CCC(C)C(C)=C=C=S >> CCC1(C)C(C)=C1[C]S  85 ± 1  59 ± 1